Calculated reactions, lowest barriers found (electronic energies, gas phase; reactants and products apart; closed-shell steps only; machine-learned potential, ±3 kJ/mol)

CN1CC(=S)C(F)(F)C1
  CN1C=C(S)C(F)(F)C1   barrier 276 kJ/mol, ΔE -32 kJ/mol
  CN1C=C(F)C(=S)C1.F   barrier 277 kJ/mol, ΔE 27 kJ/mol
  C[N+]1=CC([S-])=C(F)C1.F   barrier 307 kJ/mol, ΔE 104 kJ/mol

---

C=CC(F)(/C=N\O)CC
  CC[C@@]1(F)[C@@H](C)[C@H]1N=O   barrier 172 kJ/mol, ΔE 63 kJ/mol
  C=CC(/C=N\O)=C/C.F   barrier 266 kJ/mol, ΔE 22 kJ/mol
  C=C=C(/C=N\O)CC.F   barrier 293 kJ/mol, ΔE 84 kJ/mol
  C=C/C(F)=C\N=O.CC   barrier 314 kJ/mol, ΔE 117 kJ/mol
  C=CC(F)([C]NO)CC   barrier 314 kJ/mol, ΔE 131 kJ/mol
  C=CC(F)(CC)CN=O   barrier 321 kJ/mol, ΔE 50 kJ/mol
  C=CC(F)(CC)C(=N)O   barrier 382 kJ/mol, ΔE -194 kJ/mol

---

CCC(N)C(=O)CNS
  C=[NH+][S-].CCC(N)C=O   barrier 228 kJ/mol, ΔE 130 kJ/mol
  CCC(N)/C(O)=C\NS   barrier 286 kJ/mol, ΔE 42 kJ/mol
  CC/C(N)=C(/O)CNS   barrier 346 kJ/mol, ΔE 31 kJ/mol
  CCC=N.O=CCNS   barrier 390 kJ/mol, ΔE 106 kJ/mol

---

CC1SCNS1.N=CC(O)F
  C[C@H]1SCN([C@H](N)[C@H](O)F)S1   barrier 198 kJ/mol, ΔE -59 kJ/mol